Loss of hydrogen cyanide, calculated barrier and reaction energy (gas phase, electronic energies; products apart; closed-shell steps only)

barrier, reaction energy in kcal/mol
- C=NC1(C=O)CCO1 → C#N.O/C=C1\CCO1: 52.0 ± 0.6, 18.3 ± 0.6
- C[C@]1(C=N)CCCC[C@]1(F)P → C#N.C[C@@H]1CCCC[C@]1(F)P: 99.5 ± 0.8, 7.9 ± 0.8
- C=NC1(C)ONC1=C=N → C#N.CC1=C(C=N)NO1: 45.8 ± 0.7, -9.5 ± 0.6
- N#CCc1ccn[nH]1 → C#N.C=C1C=CN=N1: 92.7 ± 2.1, 51.8 ± 0.6
- C=C(C)C(C)CC#N → C#N.C=C(C)C(=C)C: 85.5 ± 2.1, 25.9 ± 0.6
- C=NN(BC)CCF → C#N.CBNCCF: 74.2 ± 0.6, -17.8 ± 0.6
- N#CCc1cc(C(F)(F)F)n[nH]1 → C#N.C=C1C=C(C(F)(F)F)N=N1: 92.7 ± 2.2, 52.3 ± 0.8
- C=C(C)NCCC=N → C#N.C=C(C)NCC: 104.4 ± 0.6, 7.2 ± 0.6
- C#C/C=N/C(C)(N=C)OC → C#CC/N=C(/C)OC.C#N: 44.1 ± 0.7, 0.7 ± 0.7
- C=NC(C)C#CCO → C#N.CC=C=CCO: 41.7 ± 0.6, 0.6 ± 0.6